Calculated relative energies of isomers, kcal/mol (gas phase, no zero-point energy; best shapes found; ±0.6 kcal/mol)

| isomer | energy |
|---|---|
| C=C1O[C@@H](C)[C@H]1C(N)=O | 0 |
| C=C1O[C@@H](C)[C@H]1C(=N)O | 12 |
| C=COC(=C)/C=C(\N)O | 23 |

---

| isomer | energy |
|---|---|
| CCC(=O)C(C)BF | 0 |
| BC(C)(F)C(=O)CC | 55 |
| C=C(F)[BH2-]/[O+]=C\CC | 64 |